Isomers by computed energy, kcal/mol (gas phase, no zero-point energy; best shapes found; machine-learned potential, ±0.6 kcal/mol)

CC(S)(CO)C(N)=S < C[C@]1(CO)S[C@]1(N)S < C/C(=C\O)C(N)(S)S < CC([S-])(CO)C(=[NH2+])S < C[C@]1(CO)S[C@]1([NH3+])[S-]
0.0, 14.0, 20.5, 25.7, 31.1

C=C1SC1(C)CC < CCC(C)=C=CS < C#CC(C)(S)CC
0.0, 9.4, 13.3

C[C@H]1CC(=C=S)[C@@H](F)S1 < C=C(C)SC(F)C=C=S < CC(=S)CC(S)=C=CF < C=C(C)SC(F)C#CS
0.0, 20.7, 29.7, 35.7

CB1NCNCC1C < C=NCC(C)B(C)N < C=NCNB(C)CC < CB=NCNCCC < C[B-]1=NC[NH2+]CC1C < C[B-]1=C(C)C[NH2+]CN1
0.0, 10.0, 17.6, 26.4, 44.2, 53.5

C[C@H]1CC[C@@H]2C=NC[C@H]12 < C=N/C=C1/CCC(C)C1 < C=C[C@H](C)[C@@H]1C=CNC1 < C[C@H]1CC[C@@H]2C=[NH+][CH-][C@H]12
0.0, 18.5, 24.9, 37.8

C[C@@H]1C=C[C@@](C)(O)N1 < CC(=N)/C=C\C(C)O < C/C=N/C/C=C(\C)O < C/C(O)=C\[C@H]1N[C@@H]1C < C/C=[NH+]\[CH-]/C=C(\C)O
0.0, 9.4, 14.5, 24.5, 40.4